Calculated reactions and barriers (gas phase, no zero-point energy)

C1=NC[C@@H:1]2O[C@H:2]2C1 → C1=NC[CH:1]=[O+][CH-:2]C1 (ring opening): broken C1-C2; Ea = 18.5 ± 0.5 kcal/mol, ΔE = 5.7 ± 0.5 kcal/mol

C1=NC[C@@H:1]2[O:2][C@H:3]2C1 → C1=NC[CH2:1][C:3](=[O:2])C1 (rearrangement): broken C1-O2, C3-H4; formed C1-H4; Ea = 25.0 ± 2.1 kcal/mol, ΔE = -66.9 ± 0.5 kcal/mol

C1=N[CH2:1][C@@H:2]2[O:3][C@H:4]2C1 → C1=N[CH2:1][CH:4]([CH:2]=[O:3])C1 (rearrangement): broken C1-C2, O3-C4; formed C1-C4; Ea = 26.2 ± 2.1 kcal/mol, ΔE = -62.0 ± 0.5 kcal/mol

CO/C(=N/C#[C:2]F)[CH3:1] → COC(N=C=[CH:2]F)=[CH2:1] ([1,5] hydrogen shift): broken C1-H3; formed C2-H3; Ea = 47.2 ± 0.6 kcal/mol, ΔE = -5.1 ± 0.6 kcal/mol